Computed reactions, easiest found (gas phase, no zero-point energy; reactants and products apart; closed-shell steps only; machine-learned potential, ±0.6 kcal/mol)

C[C@@H](Cl)C[C@@](C)(O)P

| product | reaction energy (kcal/mol) | barrier (kcal/mol) | kind |
|---|---|---|---|
| CC(=O)CC(C)Cl.P | 7.8 | 54.2 |  |
| C.CC(Cl)CC(=O)P | 7.4 | 91.1 | loss of methane |

---

C[C@@H](C=O)O[C@H](F)S

| product | reaction energy (kcal/mol) | barrier (kcal/mol) | kind |
|---|---|---|---|
| CC(C=O)OC=S.F | 2.0 | 40.4 | loss of hydrogen fluoride |
| CC(O)C=O.FC=S | 13.0 | 44.5 |  |

---

C#CC1[SH+][BH-]1C.CB1C=CCC1

| product | reaction energy (kcal/mol) | barrier (kcal/mol) | kind |
|---|---|---|---|
| CB[C@@H]1CCB(C)[C@@H]1C=C=CS | -13.9 | 26.7 |  |

---

CP[C@@]1(O)[C@H](C)N[C@@H]1C

| product | reaction energy (kcal/mol) | barrier (kcal/mol) | kind |
|---|---|---|---|
| C/P=C1/[C@H](C)N[C@@H]1C.O | 12.8 | 57.6 | loss of water |
| CCNC(C)/C(O)=P/C | -8.0 | 75.9 |  |